Calculated reaction energies (gas phase, electronic energies; closed-shell steps only)

Reactant: C=C(C)OC(=C=C=N)N=S
Product: C=C(C)OC1=NSNC#C1
Reaction energy: +3.0 ± 2.1 kcal/mol

Reactant: C=C(C)OC(=C=C=N)N=S
Product: CC(=O)CC(=N)C#CN=S
Reaction energy: -19.9 ± 2.1 kcal/mol

* * *

Reactant: CCN(CO)OCS
Product: CN(CO)COCS
Reaction energy: -21.1 ± 0.6 kcal/mol

* * *

Reactant: Cl[C@@H]1CN2O[C@@H]1S2
Product: O=CC(Cl)CN=S
Reaction energy: -29.8 ± 2.1 kcal/mol